Loss of nitrogen, calculated (gas phase, electronic energies; products apart)

barrier, reaction energy in kcal/mol
O=NC1(F)CCN=N1 | FC1=NOCC1.N#N | 30.1 ± 2.1 | -58.2 ± 0.6
C=NN(C#CN)N=N | C/N=N/C#CN.N#N | 14.4 ± 0.6 | -59.7 ± 0.6
CC1CSSN=N1 | CC1CS1=S.N#N | 13.4 ± 0.6 | -31.2 ± 0.5
C=NN(C#CN)N=N | C=NN=C=CN.N#N | 8.0 ± 0.6 | -69.5 ± 0.6
C[C@H]1N=N[C@@]2(Br)CN1O2 | C/C=N\CC(=O)Br.N#N | 22.3 ± 2.1 | -102.3 ± 0.6
C[C@H]1N=N[C@@]2(Br)CN1O2 | C/C=N/CC(=O)Br.N#N | 32.5 ± 2.2 | -102.9 ± 0.6